Isomers, calculated energies in kcal/mol (electronic energies, gas phase; best shapes found; ±0.6 kcal/mol)

COC(C)C(N)=O  0.0
COC(=N)C(C)O  12.5
C=CC(N)(O)OC  23.3
CO[C@@]1(N)O[C@H]1C  32.7

C/C(N)=C(/C)C=S  0.0
CC(=N)C1(C)CS1  4.1
C=C(CS)C(C)=N  7.0
C=C1CSC1(C)N  10.7
C=C(N)C(=C)CS  12.1
C=C(CN)C(C)=S  12.1

OC1(Br)C=NCOC1  0.0
O[C@@]1(Br)CO[C@H]2N[C@H]21  13.3
O=C(Br)COC1CN1  16.9
OC[C@@](O)(Br)[C@H]1C=N1  26.7
OC1(Br)[CH-][NH+]=COC1  29.2

CCCC(=O)CNC  0.0
CC/C=C(/O)CNC  10.3
CNC[C@@]1(O)C[C@H]1C  19.5
CCCC1(O)CN1C  21.8

CC1=C(CO)C(C)CS1  0.0
C=C/C(CO)=C(/C)SC  22.8
CS/C(C)=C1/COC1C  30.6

C#C/C(O)=C/NC=O  0.0
C#CC(=O)C(N)C=O  11.4
C#CC(=O)[C@H]1N[C@H]1O  26.1
C#CC(O)(O)C1C=N1  44.9
C#C[C@@]1(O)O[C@@H]2N[C@@H]21  49.6

CC1(C)N=C(NCN)N=CO1  0.0
CC1(C)OC=NC(=N)N1CN  6.6
C=C(C)O/C=N\C(N)=N\CN  30.8

CP1CN1C=S  0.0
CP/C=N\C=S  6.7
C/P=C/N=C/S  6.7
CP1C=NC1S  8.7
[C-]#[N+]C(S)PC  12.9
CP1C=[NH+]C1[S-]  28.0

CSCC(=O)C(=N)O  0.0
CSCC(=C=O)ON  69.6
CSCC1=C(O)NO1  74.6

C=NC1=CCCCO1  0.0
O=CCCCC1=NC1  23.0
C1COC(C2=NC2)C1  26.3
C1=C2CN2OCCC1  63.3
C=CON1CC1C=C  66.0
C=CC/C=C1/CN1O  71.8